Computed reactions and their energies (gas phase, no zero-point energy; products apart; closed-shell steps only; ±0.6 kcal/mol)

# NC(=O)CCCCF
- N=C(O)CCCCF: ΔE +12 kcal/mol
- N/C(O)=C/CCCF: ΔE +21 kcal/mol
- N.O=C=CCCCF: ΔE +39 kcal/mol
- CCCCF.N=C=O: ΔE +16 kcal/mol

* * *

# CO[C@@](C)(O)C[C@H](Cl)SC
- COC(C)(O)/C=C/SC.Cl: ΔE +20 kcal/mol
- CO.CSC(Cl)CC(C)=O: ΔE +12 kcal/mol
- CO/C(C)=C/C(Cl)SC.O: ΔE +23 kcal/mol
- CO/C(C)=C\C(Cl)SC.O: ΔE +21 kcal/mol
- COC(C)=O.CSC(C)Cl: ΔE -3 kcal/mol
- C.COC(=O)CC(Cl)SC: ΔE -3 kcal/mol

* * *

# F[B-](F)(F)/[O+]=C/C=C/[SiH3]
- FB(F)OC(F)/C=C/[SiH3]: ΔE +9 kcal/mol
- F[B-](F)(F)[OH+]C=C=C[SiH3]: ΔE +26 kcal/mol
- F[B-](F)(F)[OH+]/C=C/C=[SiH2]: ΔE +28 kcal/mol

* * *

# C=C(CC)C[SiH2]C=O
- C/C=C1\C[SiH2]C(O)C1: ΔE -10 kcal/mol
- CCC1C[SiH2]C(=O)C1: ΔE -20 kcal/mol
- C/C=C1/COC[SiH2]C1: ΔE -4 kcal/mol
- C/C=C1\COC[SiH2]C1: ΔE -3 kcal/mol
- CC[C@@]12CO[C@@H]1[SiH2]C2: ΔE +17 kcal/mol

* * *

# CCCCl
- C=CC.Cl: ΔE +19 kcal/mol
- CC(C)Cl: ΔE -3 kcal/mol
- C1CC1.Cl: ΔE +27 kcal/mol
- C=C.CCl: ΔE +28 kcal/mol
- C/C=C\Cl.[H][H]: ΔE +36 kcal/mol

* * *

# C[Si]1(C)CCCC1=S
- C[Si]1(C)CCC=C1S: ΔE -2 kcal/mol
- C[Si@@]12CCC[C@]1(S)C2: ΔE +22 kcal/mol
- C=C[Si](C)(C)C(C)=S: ΔE +16 kcal/mol
- CC/C=C1/S[Si]1(C)C: ΔE +5 kcal/mol
- C=[Si](C)C(=S)CCC: ΔE +42 kcal/mol